Calculated reactions, lowest barriers found (gas phase, electronic energies; reactants and products apart; closed-shell steps only)

reaction, reaction energy, barrier (kJ/mol)
CC1=NCNC(C)O1>>C=NC(C)=O.CC=N  +121 ± 2  143 ± 2
CC1=NCNC(C)O1>>C/C=N/CNC(C)=O  -9 ± 2  204 ± 2
CC1=NCNC(C)O1>>C/C=N\CNC(C)=O  +5 ± 2  208 ± 2
CC1=NCNC(C)O1>>C=C1NCNC(C)O1  +66 ± 2  305 ± 2
C/C=C(/CCC)SCN>>C=N.CCCC(=S)CC  +86 ± 3  161 ± 3
C/C=C(/CCC)SCN>>C/C=C(\S)CCC.C=N  +94 ± 3  196 ± 3
CP(F)C(CO)OCO>>C=O.CP(F)C(O)CO  +66 ± 3  206 ± 3
CP(F)C(CO)OCO>>CP(F)C1COCO1.O  +22 ± 3  256 ± 3
CP(F)C(CO)OCO>>C=PC(CO)OCO.F  +183 ± 3  278 ± 3
CP(F)C(CO)OCO>>CP(F)/C=C/O.OCO  +27 ± 3  296 ± 3
CP(F)C(CO)OCO>>C=C(OCO)P(C)F.O  +42 ± 3  308 ± 3
OCC(O)Br.S=CCC1C=C1>>O[C@H](Br)CO[C@@H](S)CC1C=C1  -54 ± 3  135 ± 3
OCC(O)Br.S=CCC1C=C1>>OCC(Br)OSCCC1C=C1  -18 ± 3  219 ± 3
OCC(O)Br.S=CCC1C=C1>>OC(Br)COSCCC1C=C1  -11 ± 3  222 ± 3
C=CC(N)CC(=C)BC>>C=C1C[C@H](N)[C@@H](C)B1C  -107 ± 3  39 ± 3
C=CC(N)CC(=C)BC>>C=C(BC)CC/C=C\N  -24 ± 3  180 ± 3
C=CC(N)CC(=C)BC>>CB[C@@]12C[C@H](N)[C@@H](C1)C2  -15 ± 3  195 ± 9
C=CC(N)CC(=C)BC>>CB[C@]12CC[C@H]1[C@@H](N)C2  +40 ± 3  203 ± 9
C=CC(N)CC(=C)BC>>C/B=C1/CCCC(N)C1  +7 ± 3  259 ± 3
C=CC(N)CC(=C)BC>>C=C(C)BC.C=C=CN  +140 ± 3  290 ± 3
CC(=O)O/C=C/C(O)CCO>>C=C=O.O=CCC(O)CCO  +112 ± 2  288 ± 2
CC(=O)O/C=C/C(O)CCO>>CC(=O)OCCC(=O)CCO  -71 ± 2  320 ± 2
CC(=O)O/C=C/C(O)CCO>>C=COC(C)=O.O=CCCO  +58 ± 2  329 ± 9
CC(=O)O/C=C/C(O)CCO>>CC(=O)O/C=C/C=O.CCO  +47 ± 2  391 ± 2
C/C=C(\C=O)ON(C#N)CF>>CC(N=C=NCF)C(=O)C=O  -177 ± 3  61 ± 3
C/C=C(\C=O)ON(C#N)CF>>C=C/C(=C\O)ON(C#N)CF  +51 ± 3  159 ± 3
C/C=C(\C=O)ON(C#N)CF>>C=NC#N.CC(F)C(=O)C=O  -104 ± 3  225 ± 9
CCC[C@H](F)[C@@H](C)S>>CC/C=C/C(C)S.F  +61 ± 2  246 ± 2
CCC[C@H](F)[C@@H](C)S>>C=CC(F)CCC.S  +97 ± 2  308 ± 2
CCC[C@H](F)[C@@H](C)S>>C.CCCC(F)C=S  +93 ± 2  379 ± 9
CO[C@H]1COC(=S)[C@H](Cl)P1>>CO.S=C1OCC=PC1Cl  +52 ± 3  194 ± 3
CO[C@H]1COC(=S)[C@H](Cl)P1>>COC1COC(=S)C=P1.Cl  +36 ± 3  211 ± 9
CO[C@H]1COC(=S)[C@H](Cl)P1>>COC1COC(=S)C=[PH]1Cl  -1 ± 3  229 ± 9
CO[C@H]1COC(=S)[C@H](Cl)P1>>CO/C=P/C(Cl)C(=S)OC  +31 ± 3  412 ± 3
CO/C=C\C(O)S>>CO/C=C\C=O.S  +31 ± 2  158 ± 2
CO/C=C\C(O)S>>CO/C=C\C=S.O  +23 ± 2  166 ± 2
CO/C=C\C(O)S>>COC[C@H]1S[C@@H]1O  -5 ± 2  254 ± 2
O=S(=O)(Cl)Cc1ccc(Cl)cc1>>C=C1C=CC(Cl)(Cl)C=C1.O=S=O  +127 ± 4  213 ± 4
O=S(=O)(Cl)Cc1ccc(Cl)cc1>>O=S(O)(Cl)=Cc1ccc(Cl)cc1  +174 ± 4  276 ± 4
O=S(=O)(Cl)Cc1ccc(Cl)cc1>>C=S(=O)(Cl)Oc1ccc(Cl)cc1  +235 ± 4  407 ± 4
C=CC(C)SC#N>>C/C=C/CN=C=S  -14 ± 2  101 ± 2
C=CC(C)SC#N>>C=CC=C.N=C=S  +64 ± 2  174 ± 2
C=CC(C)SC#N>>C=C=CC.N=C=S  +118 ± 2  236 ± 2
C=CC(C)SC#N>>C[C@H]1C[C@@H]1N=C=S  +11 ± 2  248 ± 2